Easiest reactions found, calculated (gas phase, electronic energies; from a machine-learned potential, ±0.04 eV)

Start: CC(=O)C1=CC(=O)C=CC1([O-])CC#N
1. CC(=O)C1=CC([O-])=CC(CC#N)C1=O; barrier 0.47 eV, ΔE = -0.43 eV  ([1,2] shift of a group)
2. [CH-]=C=NC1CC(=O)C(C(C)=O)=CC1=O; barrier 2.56 eV, ΔE = 1.47 eV